Computed reactions and their energies (electronic energies, gas phase; reactants and products apart; closed-shell steps only)

C/N=C(N=N)/C(C)=N/CF
1. C=NC(=N\N)/C(C)=N/CF; energy change -10.7 ± 0.7 kcal/mol
2. C/N=C(\[N-]N)C(C)=[N+]=CF; energy change 30.0 ± 2.1 kcal/mol
3. CN/C(N=N)=C(C)/N=C/F; energy change -1.4 ± 0.7 kcal/mol
C=C=C=CC1(Br)CNN1
1. Br.C=C=C=CC1=NNC1; energy change 4.8 ± 0.7 kcal/mol
CCC#CN.CC[C@H]1C[C@@H]1O
1. CC/C=C(\N)O[C@H]1C[C@@H]1CC; energy change -35.2 ± 0.8 kcal/mol
CC([SiH3])CC=S
1. CC1C[CH-][SH+][SiH2]1; energy change 27.4 ± 0.4 kcal/mol
2. C=CS.CC=[SiH2]; energy change 43.2 ± 0.4 kcal/mol
3. CC([SiH3])/C=C/S; energy change -0.4 ± 0.4 kcal/mol
4. [SiH3][C@@H]1C[C@@H](S)C1; energy change 3.9 ± 0.4 kcal/mol
S[Si]12C=C1COC2
1. C=C=C[Si]1(S)CO1; energy change -43.8 ± 0.5 kcal/mol
2. [SH2+][Si]1=C[C-]=COC1; energy change 32.1 ± 0.5 kcal/mol
FC(=C=S)C1C=NO1
1. O=N/C=C/C(F)=C=S; energy change -7.2 ± 2.1 kcal/mol
2. Fc1concc1=S; energy change -47.2 ± 0.6 kcal/mol
3. F/C(C#[S+])=C1/C[N-]O1; energy change 34.0 ± 2.1 kcal/mol
CC1N=C1C#N.N=C(N)CCS
1. C[C@H]1N[C@]1(C#N)NC(=N)CCS; energy change -29.3 ± 0.8 kcal/mol
2. CC1[C]N1.N#CNC(=N)CCS; energy change 37.9 ± 0.8 kcal/mol
CO[C@](N)(CN)[C@H]1COCS1
1. CO.N=C(CN)C1COCS1; energy change 16.2 ± 0.8 kcal/mol
2. CO/C(CN)=C1\COCS1.N; energy change 21.0 ± 0.8 kcal/mol
3. CNC[C@@](N)(O)[C@H]1COCS1; energy change -5.5 ± 0.8 kcal/mol
4. COC(N)(/C=C/OCS)CN; energy change 19.0 ± 0.8 kcal/mol
5. CO/C(=C\N)C1COCS1.N; energy change 18.4 ± 0.8 kcal/mol
N[C@]12ON1CP[C@@H]2O
1. NC1=[N+]([O-])CPC1O; energy change -12.0 ± 0.6 kcal/mol
2. NN1CPC(O)C1=O; energy change -37.9 ± 0.6 kcal/mol
3. N[C@]1(O)N=CP[C@@H]1O; energy change -45.0 ± 0.6 kcal/mol
4. NC1=C(O)PCN1O; energy change -6.0 ± 0.6 kcal/mol
5. N=C1ONCPC1O; energy change -6.2 ± 0.6 kcal/mol
6. N[C@]1(N=O)CP[C@@H]1O; energy change 11.9 ± 0.6 kcal/mol
7. NC12C=[PH](O)CN1O2; energy change 0.5 ± 0.6 kcal/mol
COC[NH+]1CC1C(C)(C)C
1. C[OH+]CN1CC1C(C)(C)C; energy change 30.5 ± 0.7 kcal/mol
O=C/N=C1/CN1F
1. C=N/C(F)=N/C=O; energy change -74.3 ± 0.5 kcal/mol
CCBCC(=O)F
1. C=C=O.CCBF; energy change -1.2 ± 0.5 kcal/mol
2. C=C(F)OBCC; energy change -4.8 ± 0.5 kcal/mol
3. CCB1CC(F)O1; energy change -17.5 ± 0.5 kcal/mol
4. CCBC=C=O.F; energy change 15.1 ± 0.5 kcal/mol